Calculated reaction energies (electronic energies, gas phase; products apart; closed-shell steps only; ±0.7 kcal/mol)

**C/C=C(\F)N/C(=N/O)OC**

| product | reaction energy (kcal/mol) | kind |
|---|---|---|
| C/C=C(\F)N=C=NO.CO | 29.4 | loss of methanol |
| CCC1(F)[NH+]=C(OC)N1[O-] | 14.8 |  |
| CC/C(F)=N/C(=N/O)OC | -6.0 | [1,3] hydrogen shift |
| CC/C(F)=[NH+]\C(=N\[O-])OC | 34.7 | [1,6] hydrogen shift |